Easiest reactions found, calculated (gas phase, electronic energies; products apart; from a machine-learned potential)

reaction, barrier, reaction energy (kcal/mol)
CC1=CPCCC1 >> CC12CCCP1C2  51 ± 2  1 ± 1
CC1=CPCCC1 >> C=C.C=C(C)C=P  60 ± 1  46 ± 1
CC1=CPCCC1 >> C=CC/C(C)=C\P  75 ± 2  26 ± 1
CC1=CPCCC1 >> CC1C=PCCC1  81 ± 2  2 ± 1
CC1=CPCCC1 >> C=CCC(C)C=P  82 ± 1  27 ± 1
CC1=CPCCC1 >> C=P/C=C(/C)CC  94 ± 2  18 ± 1
CC1=CPCCC1 >> CC/C=C(/C)C=P  94 ± 2  19 ± 1